Lowest calculated barriers found (electronic energies, gas phase; reactants and products apart; closed-shell steps only)

reactant: C=C(N)P(C)C.C=NCSCN
product: CP(C)C(C)(N)C/N=C\SCN
barrier: 30.1 ± 0.8 kcal/mol
reaction energy: -26.8 ± 0.8 kcal/mol

reactant: C=C(N)P(C)C.C=NCSCN
product: CN(CSCN)CC(=N)P(C)C
barrier: 40.6 ± 0.8 kcal/mol
reaction energy: -19.3 ± 0.8 kcal/mol

reactant: C=C(N)P(C)C.C=NCSCN
product: CP1CN(CSCN)CCC1N
barrier: 85.2 ± 0.9 kcal/mol
reaction energy: -30.2 ± 0.8 kcal/mol

reactant: CC1=CC(O)CP1N
product: CC1=PCC(O)=C1.N
barrier: 57.0 ± 0.6 kcal/mol
reaction energy: +17.7 ± 0.6 kcal/mol

reactant: CC1=CC(O)CP1N
product: Cc1cccp1N.O
barrier: 65.4 ± 0.6 kcal/mol
reaction energy: +9.6 ± 0.6 kcal/mol

reactant: CC1=CC(O)CP1N
product: C[C@@H]1[C@H]2O[C@H]2CP1N
barrier: 69.5 ± 0.6 kcal/mol
reaction energy: +10.0 ± 0.6 kcal/mol

reactant: CC1=CC(O)CP1N
product: C[C@@]12C[C@@H](CP1N)O2
barrier: 70.9 ± 2.1 kcal/mol
reaction energy: +14.9 ± 0.6 kcal/mol

reactant: CC1=CC(O)CP1N
product: C[C@@]12C[C@H](O)CP1N2
barrier: 72.1 ± 0.6 kcal/mol
reaction energy: +12.9 ± 0.6 kcal/mol

reactant: CC1=CC(O)CP1N
product: C/C=C/C(O)CP=N
barrier: 78.6 ± 0.6 kcal/mol
reaction energy: +23.9 ± 0.6 kcal/mol

reactant: CC1=CC(O)CP1N
product: C/C(=C/C=O)P(C)N
barrier: 86.2 ± 0.6 kcal/mol
reaction energy: +8.4 ± 0.6 kcal/mol

reactant: CC1=CC(O)CP1N
product: C=C(C)P(N)CC=O
barrier: 88.4 ± 0.6 kcal/mol
reaction energy: +10.9 ± 0.6 kcal/mol

reactant: CC(=N)/C(F)=C(/C)S
product: CC(=S)/C(F)=C(/C)N
barrier: 29.1 ± 0.6 kcal/mol
reaction energy: -7.8 ± 0.6 kcal/mol

reactant: CC(=N)/C(F)=C(/C)S
product: CC(=N)C(F)C(C)=S
barrier: 56.6 ± 0.6 kcal/mol
reaction energy: +1.4 ± 0.6 kcal/mol

reactant: CC(=N)/C(F)=C(/C)S
product: CC(=S)[C@@]1(F)N[C@@H]1C
barrier: 62.0 ± 2.1 kcal/mol
reaction energy: +12.5 ± 0.6 kcal/mol

reactant: CC(=N)/C(F)=C(/C)S
product: C.CC(=S)C(F)=C=N
barrier: 78.7 ± 0.6 kcal/mol
reaction energy: +34.8 ± 0.6 kcal/mol

reactant: CC(=N)/C(F)=C(/C)S
product: C=C(S)/C(F)=C(\C)N
barrier: 89.0 ± 0.6 kcal/mol
reaction energy: +6.6 ± 0.6 kcal/mol

reactant: C=C1NOC(C(=O)O)=C1N
product: C=c1[nH]oc(=C(O)O)c1=N
barrier: 22.3 ± 0.7 kcal/mol
reaction energy: +21.6 ± 0.7 kcal/mol

reactant: C=C1NOC(C(=O)O)=C1N
product: C=C([NH-])C(=[NH2+])C(=O)C(=O)O
barrier: 27.5 ± 2.1 kcal/mol
reaction energy: +5.3 ± 2.1 kcal/mol

reactant: C[C@@](N)(Cl)[C@]1(O)CO1
product: CC(=N)C(O)(Cl)CO
barrier: 39.9 ± 0.6 kcal/mol
reaction energy: -12.2 ± 0.6 kcal/mol

reactant: C[C@@](N)(Cl)[C@]1(O)CO1
product: CC(N)(Cl)C(=O)CO
barrier: 43.0 ± 0.6 kcal/mol
reaction energy: -15.9 ± 0.6 kcal/mol

reactant: C[C@@](N)(Cl)[C@]1(O)CO1
product: CC(=N)C(O)(O)CCl
barrier: 60.9 ± 0.6 kcal/mol
reaction energy: -17.2 ± 0.6 kcal/mol

reactant: C[C@@](N)(Cl)[C@]1(O)CO1
product: COC(=O)C(C)(N)Cl
barrier: 70.4 ± 0.6 kcal/mol
reaction energy: -25.5 ± 0.6 kcal/mol

reactant: CC(C)(O)OC1CCC1
product: CC(C)=O.OC1CCC1
barrier: 44.6 ± 0.4 kcal/mol
reaction energy: +10.9 ± 0.4 kcal/mol

reactant: CC(C)(O)OC1CCC1
product: C.CC(=O)OC1CCC1
barrier: 80.2 ± 0.4 kcal/mol
reaction energy: -4.0 ± 0.4 kcal/mol

reactant: S=C=C1ONC2NN12
product: N=CN/N=C(\[O-])C#[S+]
barrier: 16.4 ± 0.6 kcal/mol
reaction energy: -51.2 ± 0.6 kcal/mol

reactant: S=C=C1ONC2NN12
product: S=CC1=NNC=NO1
barrier: 46.9 ± 0.9 kcal/mol
reaction energy: -44.0 ± 0.6 kcal/mol

reactant: O=C1CSCOC1(O)S
product: O[C@@]12CSCO[C@]1(O)S2
barrier: 31.9 ± 0.6 kcal/mol
reaction energy: +7.0 ± 0.6 kcal/mol

reactant: O=C1CSCOC1(O)S
product: O.O=C1CSCOC1=S
barrier: 34.8 ± 0.6 kcal/mol
reaction energy: +14.2 ± 0.6 kcal/mol

reactant: O=C1CSCOC1(O)S
product: O=C1CSCOC1=O.S
barrier: 35.6 ± 0.6 kcal/mol
reaction energy: +6.9 ± 0.6 kcal/mol

reactant: O=C1CSCOC1(O)S
product: O=C(CSCO)C(O)=S
barrier: 39.2 ± 0.6 kcal/mol
reaction energy: -0.7 ± 0.6 kcal/mol

reactant: O=C1CSCOC1(O)S
product: O=C(S)C(=O)CSCO
barrier: 44.6 ± 0.6 kcal/mol
reaction energy: -3.4 ± 0.6 kcal/mol

reactant: O=C1CSCOC1(O)S
product: C=C(O)C(O)(S)OC=S
barrier: 60.2 ± 0.7 kcal/mol
reaction energy: +15.2 ± 0.7 kcal/mol

reactant: CO[C@@H](N)[C@@]1(C)N[C@H]1C
product: CO.C[C@@H]1N[C@]1(C)C=N
barrier: 51.6 ± 0.7 kcal/mol
reaction energy: +15.0 ± 0.6 kcal/mol

reactant: CO[C@@H](N)[C@@]1(C)N[C@H]1C
product: C=C([C@H](C)N)[C@H](N)OC
barrier: 70.7 ± 0.6 kcal/mol
reaction energy: -6.5 ± 0.6 kcal/mol

reactant: NC(=O)C(S)=C=C=O
product: NC(=O)C(=S)C=C=O
barrier: 30.2 ± 0.6 kcal/mol
reaction energy: -22.3 ± 0.6 kcal/mol

reactant: NC(=O)C(S)=C=C=O
product: N=C(O)C(S)=C=C=O
barrier: 52.8 ± 0.6 kcal/mol
reaction energy: +15.6 ± 0.6 kcal/mol

reactant: C[C@@H]1S[C@H]2C[C@H](N=N)[C@@]12F
product: C/C=C(\F)C(CC=S)N=N
barrier: 47.6 ± 2.1 kcal/mol
reaction energy: +0.1 ± 0.7 kcal/mol

reactant: C[C@@H]1S[C@H]2C[C@H](N=N)[C@@]12F
product: C[C@H](S)[C@@]1(F)C=C[C@@H]1N=N
barrier: 60.1 ± 2.1 kcal/mol
reaction energy: +7.6 ± 0.7 kcal/mol

reactant: C[C@@H]1S[C@H]2C[C@H](N=N)[C@@]12F
product: C[C@@H]1S[C@H]2CC[C@@]12F.N#N
barrier: 66.5 ± 2.1 kcal/mol
reaction energy: -55.0 ± 0.7 kcal/mol

reactant: CC(N)C#CF.N#CC1SCS1
product: CC(C#CF)NC(=N)C1SCS1
barrier: 50.5 ± 0.8 kcal/mol
reaction energy: -15.6 ± 0.8 kcal/mol